Computed reactions, easiest found (gas phase, no zero-point energy; reactants and products apart; closed-shell steps only; machine-learned potential)

CC/C(=N\O)P(C=S)C(C)C
1. C=CC.CCC(=N\O)/P=C/S; ΔE = 26 ± 1 kcal/mol; barrier 44 ± 1 kcal/mol  (loss of propene)

* * *

C=P.CC#CC1CO1
1. C=C=C(PC)C1CO1; ΔE = -32 ± 1 kcal/mol; barrier 16 ± 1 kcal/mol  (addition)
2. C=C=C(CP)C1CO1; ΔE = -25 ± 1 kcal/mol; barrier 19 ± 1 kcal/mol  (addition)
3. C=P/C(C)=C/C1CO1; ΔE = -42 ± 1 kcal/mol; barrier 30 ± 1 kcal/mol  (addition)
4. CC1=C=CCOCP1; ΔE = -36 ± 1 kcal/mol; barrier 33 ± 2 kcal/mol

* * *

CC#CC1(CC)CN1O
1. CC=C=C(CC)CN=O; ΔE = -6 ± 1 kcal/mol; barrier 32 ± 1 kcal/mol
2. CCC1=C=C(C)N(O)C1; ΔE = 10 ± 1 kcal/mol; barrier 53 ± 2 kcal/mol  ([1,3] shift of a group)
3. CC#CC1(CC)C=N1.O; ΔE = -12 ± 1 kcal/mol; barrier 66 ± 1 kcal/mol  (loss of water)
4. C=C.CC=C=C1CN1O; ΔE = 41 ± 1 kcal/mol; barrier 67 ± 1 kcal/mol  (loss of ethylene)
5. C=C=C=C(CC)CNO; ΔE = 1 ± 1 kcal/mol; barrier 68 ± 1 kcal/mol

* * *

C=C1CCC1(C)COC
1. CO[C@@H]1[C@@]2(C)CC[C@@]12C; ΔE = 6 ± 1 kcal/mol; barrier 77 ± 2 kcal/mol
2. C#CCCC(C)COC; ΔE = 9 ± 1 kcal/mol; barrier 108 ± 1 kcal/mol

* * *

C#CCC1CO1.C=[O+][O-]
1. C1=C(CC2CO2)COO1; ΔE = -78 ± 1 kcal/mol; barrier 3 ± 1 kcal/mol  ([3+2] cycloaddition)
2. C#CCC1COCOO1; ΔE = -75 ± 1 kcal/mol; barrier 20 ± 1 kcal/mol
3. C#C[C@H](COO)[C@H]1CO1; ΔE = -52 ± 1 kcal/mol; barrier 24 ± 1 kcal/mol  (addition)

* * *

CC1=NNCNS1
1. C=N.CC(=S)N=N; ΔE = 37 ± 1 kcal/mol; barrier 48 ± 1 kcal/mol  (retro-[4+2] cycloaddition)
2. C=NS/C(C)=N\N; ΔE = 13 ± 1 kcal/mol; barrier 55 ± 1 kcal/mol
3. CC(=N)SNC=N; ΔE = -15 ± 1 kcal/mol; barrier 68 ± 2 kcal/mol
4. C=NSC(C)N=N; ΔE = 23 ± 1 kcal/mol; barrier 70 ± 1 kcal/mol
5. C=N/N=C(/C)SN; ΔE = 14 ± 1 kcal/mol; barrier 72 ± 1 kcal/mol
6. C=C1NNCNS1; ΔE = 17 ± 1 kcal/mol; barrier 77 ± 1 kcal/mol  ([1,3] hydrogen shift)
7. CC(=S)NNC=N; ΔE = -10 ± 1 kcal/mol; barrier 80 ± 1 kcal/mol

* * *

[N-]=[N+]=N.[SiH3]C1CO1
1. N#N.N[SiH2]C1CO1; ΔE = -93 ± 1 kcal/mol; barrier 36 ± 1 kcal/mol
2. N=NN[SiH2]C1CO1; ΔE = -32 ± 1 kcal/mol; barrier 44 ± 1 kcal/mol  (addition)
3. N=[N+]=NCC([O-])[SiH3]; ΔE = 42 ± 2 kcal/mol; barrier 51 ± 1 kcal/mol

* * *

N/C=C(\Cl)CN.S=C=NC1=CS1
1. N/C=C(\Cl)C[NH2+]C1(N=C=S)[CH-]S1; ΔE = 5 ± 1 kcal/mol; barrier 15 ± 1 kcal/mol  (addition)

* * *

C1CO1.C=COC
1. COCCCC=O; ΔE = -46 ± 1 kcal/mol; barrier 41 ± 1 kcal/mol
2. COC1CCCO1; ΔE = -53 ± 1 kcal/mol; barrier 58 ± 2 kcal/mol
3. C=C[O+](C)CC[O-]; ΔE = 47 ± 1 kcal/mol; barrier 61 ± 1 kcal/mol

* * *

CS.OC1CO1
1. CSCC(O)O; ΔE = -42 ± 1 kcal/mol; barrier 47 ± 1 kcal/mol
2. C[SH+]/C=C/[O-].O; ΔE = 13 ± 1 kcal/mol; barrier 81 ± 1 kcal/mol

* * *

C=C/C=C/OC.ClC1CO1
1. C/C=C\[C@H](OC)[C@H]1O[C@H]1Cl; ΔE = -19 ± 1 kcal/mol; barrier 53 ± 1 kcal/mol  (addition)
2. COC/C=C\CC1(Cl)CO1; ΔE = -19 ± 1 kcal/mol; barrier 58 ± 1 kcal/mol  (addition)

* * *

COC(=O)C1CO1.O=P(O)(O)O
1. CO[C@](O)(OP(=O)(O)O)[C@H]1CO1; ΔE = -4 ± 1 kcal/mol; barrier 6 ± 1 kcal/mol  (addition)
2. CO[C@](O)(OP(=O)(O)O)[C@@H]1CO1; ΔE = 1 ± 1 kcal/mol; barrier 9 ± 1 kcal/mol  (addition)
3. COC(=O)C1COP(O)(O)(O)O1; ΔE = -24 ± 1 kcal/mol; barrier 36 ± 1 kcal/mol
4. O=CC1CO1.O=P(O)(O)OCO; ΔE = 17 ± 1 kcal/mol; barrier 92 ± 1 kcal/mol